Computed barriers for different R in [R]C(=C)C with formonitrile oxide ([3+2] cycloaddition) (gas phase, no zero-point energy; relative to separate molecules; lowest routes found; machine-learned potential)

R = methylthio: C#[N+][O-].C=C(C)SC → CSC1(C)CC=NO1

barrier, eV
C#[N+][O-].C=C(C)C(C)=O → CC(=O)C1(C)CC=NO1: 0.44 ± 0.03
C#[N+][O-].C=C(C)C(=O)O → CC1(C(=O)O)CC=NO1: 0.44 ± 0.03
C#[N+][O-].C=C(C)CC(=O)O → CC1(CC(=O)O)CC=NO1: 0.50 ± 0.03
C#[N+][O-].C=CC → CC1CC=NO1: 0.52 ± 0.02
C#[N+][O-].C=C(C)C1CC1 → CC1(C2CC2)CC=NO1: 0.52 ± 0.03
C#[N+][O-].C=C(C)SC → CSC1(C)CC=NO1: 0.53 ± 0.02
C#[N+][O-].C=C(C)c1ccccc1 → CC1(c2ccccc2)CC=NO1: 0.53 ± 0.04
C#[N+][O-].C=CC(=C)C → C=CC1(C)CC=NO1: 0.54 ± 0.02
C#[N+][O-].C=C(C)F → CC1(F)CC=NO1: 0.61 ± 0.02